Isomers by computed energy, kJ/mol (gas phase, electronic energies; best shapes found)

CC(=N)C(C)(C)ON=O  0
C[C@]1(CN=O)N[C@@]1(C)O  45 ± 3
CC1(C)NC1(C)ON=O  64 ± 3

---

C[C@@H]1NC(C)(C)[C@@H](N)[C@@]1(C)[SiH3]  0
CC(C)=C(N)[C@@](C)([SiH3])[C@H](C)N  59 ± 3
C/C(=C(\N)C(C)(C)[SiH3])C(C)N  62 ± 3

---

C=C/C(=N/O)[SiH2]C  0
C=C/C(=[NH+]/[O-])[SiH2]C  27 ± 2
C=CC(N=O)[SiH2]C  76 ± 2

---

CC1=CC(=C=S)CC(O)C1  0
CC(CC=O)CC1=CC1=S  139 ± 3
C[C@@H]1C=C2C(=S)[C@@H]2[C@H](O)C1  169 ± 3
C[C@@H]1[C@H]2C3=C(S)[C@@H]3[C@H](O)[C@@H]12  230 ± 3
C[C@@H]1CC2=C3SO[C@H](C1)[C@H]23  240 ± 3

---

NCC1C=C(O)C(=O)BC1  0
N[C@@H]1[C@@H]2C=C(O)[C@@]1(O)BC2  18 ± 3
NCC1CBC(=O)C(=O)C1  23 ± 3

---

CN(C=O)CCN  0
CN1COC(N)C1  57 ± 2
CN1CCNOC1  206 ± 2
CN1CC[NH+]([O-])C1  280 ± 2
C=[N+](C)CCN[O-]  420 ± 9

---

CN1C(=S)CCC1F  0
CNC(=S)C/C=C/F  101 ± 2
C/N=C(/S)C/C=C/F  161 ± 2
CN/C(S)=C\C=C\F  166 ± 2

---

CB1O[C@@H](C)C(=N)[C@@]1(C)O  0
CCOB(C)C(C)(O)C#N  15 ± 3
C=CC(=N)C(C)(O)B(C)O  20 ± 3
C[BH-]1[O+]=C(C)C(=N)C1(C)O  138 ± 3

---

CCC1(N)SC1(Cl)Cl  0
C/C=C(\N)C(S)(Cl)Cl  18 ± 2
C[C@H]1[C@](N)(Cl)[C@]1(S)Cl  42 ± 2
C/C=C(\N)[C-](Cl)[SH+]Cl  110 ± 2

---

C[C@H]1C#C[C@H]2CC(=O)[C@H]2C1  0
C#CC(=O)C(C)CC=C=C  5 ± 2
C=C1OC2=C=C[C@@H]1C[C@H]2C  69 ± 2
CC1=C2C=C=C(O1)C(C)C2  295 ± 2